Computed reactions and their energies (gas phase, no zero-point energy; products apart; ±0.6 kcal/mol)

reaction, reaction energy (kcal/mol)
C=NOC(C#CC)CC -> CCC=C=C(C)CN=O | 5.1
C=NOC(C#CC)CC -> CC#C/C=C/C.CN=O | 25.2
C=NOC(C#CC)CC -> C=N.CC#CC(=O)CC | -21.0